Computed reactant, transition state and product (electronic energies, gas phase; ±0.03 eV)

C[C@@](N)(C=O)[C@H](O)CO → C[C@@]1(N)[C@@H](O)OC[C@H]1O

Reactant (Å):
C -2.017 0.144 0.056
C -0.567 -0.330 0.185
N -0.333 -1.183 1.345
C -0.198 -1.123 -1.060
O -0.405 -0.700 -2.176
C 0.375 0.893 0.277
O 0.248 1.726 -0.861
C 1.832 0.510 0.469
O 2.307 -0.264 -0.618
H -2.283 0.736 0.932
H -2.163 0.749 -0.834
H -2.687 -0.715 0.002
H -0.531 -0.670 2.196
H -0.977 -1.965 1.334
H 0.254 -2.112 -0.893
H 0.056 1.483 1.143
H -0.024 1.177 -1.607
H 2.414 1.427 0.583
H 1.951 -0.103 1.359
H 2.299 0.302 -1.394

Transition state (Å), 1.41 eV above it:
C -1.951 0.002 -0.046
C -0.489 -0.255 0.282
N -0.276 -1.059 1.484
C 0.218 -0.950 -0.876
O 0.149 -0.375 -2.076
C 0.349 1.028 0.438
O 0.065 1.983 -0.557
C 1.779 0.507 0.353
O 1.749 -0.562 -0.634
H -2.414 0.575 0.758
H -2.063 0.552 -0.976
H -2.480 -0.948 -0.141
H -0.758 -0.636 2.268
H -0.684 -1.979 1.363
H 0.200 -2.044 -0.837
H 0.169 1.501 1.403
H -0.017 1.490 -1.389
H 2.473 1.268 0.008
H 2.107 0.065 1.286
H 1.422 -0.183 -1.673

Product (Å), at -0.33 eV:
C -1.888 0.025 -0.128
C -0.457 -0.242 0.301
N -0.346 -1.078 1.497
C 0.417 -0.900 -0.768
O 0.114 -0.290 -2.014
C 0.378 1.023 0.572
O 0.114 2.067 -0.341
C 1.801 0.484 0.470
O 1.742 -0.654 -0.409
H -2.410 0.564 0.662
H -1.945 0.613 -1.039
H -2.405 -0.921 -0.295
H -0.873 -0.659 2.252
H -0.762 -1.985 1.326
H 0.287 -1.980 -0.841
H 0.171 1.422 1.563
H 0.165 1.686 -1.225
H 2.470 1.231 0.049
H 2.173 0.144 1.434
H 0.803 -0.567 -2.625

Bond lengths, start to saddle to product (Å; atoms in order): O9–H20 0.96, 1.15, 2.41; C4–O9 2.69, 1.60, 1.39; O5–H20 2.99, 1.35, 0.96